Computed activation energies (gas phase, no zero-point energy; ±0.6 kcal/mol)

reaction, barrier (kcal/mol)
CC(=O)N(CN)CF -> C/C(O)=N\CF.C=N | 42.2
CC(=O)N(CN)CF -> C/C(O)=N/CF.C=N | 48.2
CC(=O)N(CN)CF -> C/C(=N\CF)OCN | 53.6
CC(=O)N(CN)CF -> C=NCF.CC(N)=O | 62.6
CC(=O)N(CN)CF -> C=C(O)N(CN)CF | 66.8
CC(=O)N(CN)CF -> CC1(O)NCN1CF | 67.0
CC(=O)N(CN)CF -> CC=O.N/C=N\CF | 76.3
CC(=O)N(CN)CF -> CC=O.N/C=N/CF | 76.4